[R]C1=CC(=O)OC1=O with vinyl alcohol (addition): calculated barriers against R (gas phase, no zero-point energy; relative to separate molecules; lowest routes found)

R = trimethylsilyl: C=CO.C[Si](C)(C)C1=CC(=O)OC1=O → C[Si](C)(C)[C@@H]1C(=O)OC(=O)[C@H]1CC=O

| R | barrier (kJ/mol) | reaction energy (kJ/mol) |
|---|---|---|
| carboxy | 77 ± 2 | -142 ± 2 |
| silyl | 83 ± 3 | -129 ± 3 |
| formyl | 85 ± 2 | -136 ± 2 |
| trimethylsilyl | 91 ± 4 | -130 ± 4 |
| vinyl | 96 ± 2 | -111 ± 2 |
| chloromethyl | 97 ± 4 | -123 ± 4 |
| fluoromethyl | 98 ± 4 | -136 ± 4 |
| methylthio | 107 ± 4 | -122 ± 4 |
| dihydroxyboryl | 110 ± 4 | -119 ± 4 |
| acetoxy | 119 ± 3 | -134 ± 2 |
| benzyl | 126 ± 3 | -123 ± 3 |